Addition, calculated barrier (gas phase, no zero-point energy; relative to separate molecules; closed-shell steps only; from a machine-learned potential)

(barrier; kcal/mol)
C=CC(=O)CS.C=[N+](C)[O-] | C=CC(=O)CSCN(C)O | 4.3 ± 0.7
CC(=O)/C=C/C(F)(F)F.Oc1ccccc1 | CC(=O)[C@H](CC(F)(F)F)[C@H]1C=CC=CC1=O | 34.0 ± 1.1
C=CC/C=C/C(C)=O.F | C=CCC(F)/C=C(/C)O | 19.9 ± 0.6
C=CC(=O)CCC(=O)O.C=CO | C=CC(O)(CC=O)CCC(=O)O | 20.2 ± 0.5
C#N.C=CC(=O)CC(F)(F)F | C/C=C(/CC(F)(F)F)OC#N | 57.4 ± 0.8
C=CC#CPN1OS1.C[Si](O)(O)CO | C=C/C(=C\PN1OS1)OC[Si](C)(O)O | 44.3 ± 1.0
C=COC.CS/C=C/C(C)=O | COC(C)OC(C)=C=CSC | 49.5 ± 0.8
C=CC(=O)Cc1cccs1.O=P(O)(O)O | C=C=C(Cc1cccs1)OP(O)(O)(O)O | 43.2 ± 1.1
C=CC(=O)COc1ccccc1.[SiH4] | C/C=C(\COc1ccccc1)O[SiH3] | 56.7 ± 0.9
C#N.CC(=O)/C=C/OC(C)=O | CC(=O)O/C=C/C(=O)CC=N | 91.0 ± 0.9
BO.CC(=O)/C=C/C(=O)O | CC(=O)CC(BO)C(=O)O | 16.3 ± 0.7
CC(=O)/C=C\C(N)=O.CS | [CH2-][SH+]C(CC(N)=O)C(C)=O | 38.8 ± 0.7
C#N.C=CC(=O)C[SiH3] | C=CC(=O)C[SiH2]N=C | 50.3 ± 0.6
C=CC(=O)CCN.S | CC(S)C(=O)CCN | 47.4 ± 0.6
C=C=C(N)NO.CC(=O)SN | C=C(C(=N)NO)C(C)(O)SN | 8.8 ± 0.8